Loss of fluoromethane, calculated barrier and reaction energy (electronic energies, gas phase; products apart; closed-shell steps only; machine-learned potential)

barrier, reaction energy in kcal/mol
- CO[C@@](C)(F)O[C@@H](C)CO → CC(=O)OC(C)CO.CF: 76.8 ± 0.7, -0.8 ± 0.7
- COC(F)/C(C)=C/[SiH3] → C/C(C=O)=C\[SiH3].CF: 83.0 ± 0.6, 13.5 ± 0.6
- CC[C@@H](CF)[C@@H](C)OC → CC/C=C(\C)OC.CF: 94.8 ± 2.1, 21.3 ± 0.6
- CC[C@@H](C)C(=O)[C@](C)(F)OC → CCC(C)C(=O)C(C)=O.CF: 82.0 ± 0.8, 11.0 ± 0.8